Computed reactions, easiest found (gas phase, no zero-point energy; products apart; closed-shell steps only; ±3 kJ/mol)

From CCOC(P)(CC)C(=O)OC

| product | barrier (kJ/mol) | reaction energy (kJ/mol) | kind |
|---|---|---|---|
| CCOC1(CC)PC1=O.CO | 268 | 197 | loss of methanol |
| C=C.CCC(O)(P)C(=O)OC | 281 | 63 | loss of ethylene |
| C=C.CCO/C(P)=C(/O)OC | 294 | 214 | loss of ethylene |
| CC[C@]1(P)OCC[C@@]1(O)OC | 353 | 31 |  |
| CCOC(=P)CC.COC=O | 371 | 66 |  |